Calculated start, saddle point and product (electronic energies, gas phase; from a machine-learned potential, ±3 kJ/mol)

O=C(O)CC(=O)OCS → C=S.O=C(O)CC(=O)O

Reactant (Å):
C 1.264 -0.011 0.964
C 0.563 -0.267 -0.346
O 0.944 -1.025 -1.197
O -0.538 0.494 -0.451
C -1.260 0.346 -1.677
C 0.328 -0.015 2.145
O 0.229 0.858 2.960
O -0.379 -1.161 2.195
S -0.524 1.213 -3.067
H 1.749 0.960 0.922
H 2.014 -0.789 1.096
H -2.227 0.801 -1.495
H -1.368 -0.709 -1.906
H -0.947 -1.101 2.974
H 0.414 0.292 -3.313

Transition state (Å), 126 kJ/mol above it:
C 1.282 -0.072 0.899
C 0.518 -0.035 -0.392
O 1.150 -0.450 -1.426
O -0.650 0.412 -0.388
C -1.483 0.462 -1.914
C 0.378 -0.094 2.106
O 0.279 0.789 2.911
O -0.298 -1.254 2.177
S -0.510 1.036 -3.191
H 1.904 0.820 0.942
H 1.925 -0.950 0.887
H -2.288 1.099 -1.568
H -1.742 -0.592 -1.901
H -0.868 -1.199 2.955
H 0.666 -0.086 -2.293

Product (Å), at +40 kJ/mol:
C 1.458 -0.435 1.007
C 0.543 -0.025 -0.122
O 1.231 0.158 -1.247
O -0.651 0.114 -0.021
C -2.149 1.084 -2.646
C 0.702 -0.529 2.302
O 0.591 0.360 3.100
O 0.157 -1.748 2.468
S -0.829 1.155 -3.569
H 2.246 0.307 1.101
H 1.906 -1.392 0.747
H -3.119 1.369 -3.041
H -2.092 0.751 -1.616
H -0.342 -1.715 3.294
H 0.609 0.434 -1.954

Changing bonds at start, saddle and product (Å; atoms numbered as listed): O4–C5 1.43, 1.74, 3.17; S9–H15 1.34, 1.86, 2.28; O3–H15 2.55, 1.06, 0.98


O=C(O)CCC(=O)OCS → C=S.O=C(O)CCC(=O)O

Reactant (Å):
C -0.619 0.051 -0.430
C 0.813 0.259 -0.027
O 1.311 -0.113 1.006
O 1.492 0.920 -0.982
C 2.880 1.120 -0.703
C -1.447 -0.490 0.716
C -2.872 -0.720 0.305
O -3.312 -0.589 -0.807
O -3.634 -1.108 1.347
S 3.895 -0.343 -0.945
H -0.633 -0.632 -1.280
H -1.019 0.993 -0.804
H 3.212 1.859 -1.424
H 2.998 1.490 0.309
H -1.437 0.186 1.571
H -1.042 -1.433 1.083
H -4.522 -1.243 0.997
H 3.566 -0.921 0.214

Transition state (Å), 125 kJ/mol above it:
C -0.637 0.030 -0.501
C 0.838 0.178 -0.294
O 1.392 -0.633 0.541
O 1.449 1.055 -0.944
C 3.187 1.167 -0.727
C -1.364 -0.483 0.728
C -2.817 -0.726 0.429
O -3.332 -0.637 -0.653
O -3.493 -1.077 1.539
S 3.964 -0.345 -0.679
H -0.763 -0.673 -1.327
H -1.034 0.983 -0.842
H 3.343 1.792 -1.597
H 3.110 1.735 0.195
H -1.299 0.219 1.560
H -0.931 -1.417 1.082
H -4.407 -1.231 1.267
H 2.422 -0.651 0.368

Product (Å), at +46 kJ/mol:
C -1.017 0.054 -0.510
C 0.470 0.267 -0.549
O 1.146 -0.838 -0.214
O 1.006 1.305 -0.857
C 4.180 1.302 -0.929
C -1.484 -0.515 0.822
C -2.952 -0.831 0.803
O -3.664 -0.815 -0.165
O -3.399 -1.160 2.031
S 4.356 -0.211 -0.402
H -1.282 -0.641 -1.308
H -1.498 1.003 -0.724
H 5.047 1.920 -1.137
H 3.193 1.727 -1.086
H -1.289 0.172 1.645
H -0.952 -1.437 1.057
H -4.337 -1.366 1.934
H 2.104 -0.646 -0.270

Changing bonds at start, saddle and product (Å; atoms numbered as listed): O4–C5 1.43, 1.75, 3.17; S10–H18 1.34, 1.89, 2.30; O3–H18 2.52, 1.04, 0.98